Lowest calculated barriers found (gas phase, no zero-point energy; relative to separate molecules; products apart, ions in contact; closed-shell steps only; machine-learned potential)

reactant: CN=C=N.P
product: C/N=C(/N)P
barrier: 44.1 ± 0.3 kcal/mol
reaction energy: -21.0 ± 0.3 kcal/mol

reactant: CN=C=N.P
product: CNC(=N)P
barrier: 52.8 ± 0.5 kcal/mol
reaction energy: -21.8 ± 0.4 kcal/mol

reactant: CN=C=N.P
product: CN(P)C=N
barrier: 55.5 ± 0.4 kcal/mol
reaction energy: -25.1 ± 0.3 kcal/mol

---

reactant: N=C=NCc1ccc(N)cc1
product: N=C=N[C@@H]1[C@H]2C=C(N)C=C[C@H]21
barrier: 80.8 ± 2.1 kcal/mol
reaction energy: +36.0 ± 0.8 kcal/mol

---

reactant: C=COC.CCCN=C=N
product: CC/C=N/C(=N)C(C)OC
barrier: 39.8 ± 0.7 kcal/mol
reaction energy: -24.0 ± 0.7 kcal/mol

---

reactant: C=C(O)C(P)C(C)(C)O
product: C/C(O)=C/P.CC(C)=O
barrier: 41.1 ± 0.6 kcal/mol
reaction energy: +6.6 ± 0.6 kcal/mol

reactant: C=C(O)C(P)C(C)(C)O
product: CC(=O)C(P)C(C)(C)O
barrier: 58.3 ± 0.6 kcal/mol
reaction energy: -11.2 ± 0.6 kcal/mol

reactant: C=C(O)C(P)C(C)(C)O
product: C=C(O)C=C(C)C.OP
barrier: 62.8 ± 0.6 kcal/mol
reaction energy: +13.0 ± 0.6 kcal/mol

reactant: C=C(O)C(P)C(C)(C)O
product: C=C=CC(C)(C)O.OP
barrier: 76.4 ± 0.7 kcal/mol
reaction energy: +28.8 ± 0.6 kcal/mol

reactant: C=C(O)C(P)C(C)(C)O
product: CC(C)(O)C1CC1=O.P
barrier: 80.2 ± 0.6 kcal/mol
reaction energy: +38.8 ± 0.6 kcal/mol

reactant: C=C(O)C(P)C(C)(C)O
product: C#CC(P)C(C)(C)O.O
barrier: 85.7 ± 0.6 kcal/mol
reaction energy: +31.4 ± 0.6 kcal/mol

reactant: C=C(O)C(P)C(C)(C)O
product: C=C(O)CP.CC(C)=O
barrier: 87.8 ± 0.6 kcal/mol
reaction energy: +11.6 ± 0.6 kcal/mol

reactant: C=C(O)C(P)C(C)(C)O
product: C.C=C(O)C(P)C(C)=O
barrier: 91.7 ± 0.6 kcal/mol
reaction energy: +10.9 ± 0.6 kcal/mol

reactant: C=C(O)C(P)C(C)(C)O
product: C=C=O.CC(C)(O)CP
barrier: 97.2 ± 0.6 kcal/mol
reaction energy: +18.1 ± 0.6 kcal/mol

---

reactant: C=CC(=C)C.N#CCCN=C=N
product: C=CC(C)(C)N=C=CCN=C=N
barrier: 45.6 ± 0.8 kcal/mol
reaction energy: +9.2 ± 0.8 kcal/mol

---

reactant: C=C1CC2ON=C=C12
product: C=C1CC1(C#N)C=O
barrier: 1.6 ± 2.1 kcal/mol
reaction energy: -93.6 ± 2.1 kcal/mol

---

reactant: [O+]#CCB(O)O
product: C=C=O.OB=[OH+]
barrier: 45.4 ± 0.4 kcal/mol
reaction energy: +40.2 ± 0.5 kcal/mol

reactant: [O+]#CCB(O)O
product: CC#[O+].O=BO
barrier: 48.9 ± 0.4 kcal/mol
reaction energy: +16.4 ± 0.4 kcal/mol

reactant: [O+]#CCB(O)O
product: O=C1C[OH+]B1O
barrier: 80.0 ± 0.4 kcal/mol
reaction energy: +56.3 ± 0.4 kcal/mol

reactant: [O+]#CCB(O)O
product: OB(O)C=C=[OH+]
barrier: 97.8 ± 0.4 kcal/mol
reaction energy: +38.3 ± 0.4 kcal/mol

---

reactant: CN(C)CN=C=N.CS
product: CS/C(N)=N\CN(C)C
barrier: 33.4 ± 0.6 kcal/mol
reaction energy: -21.4 ± 0.6 kcal/mol

reactant: CN(C)CN=C=N.CS
product: CN(C)CNC(=N)CS
barrier: 72.9 ± 0.6 kcal/mol
reaction energy: -22.0 ± 0.6 kcal/mol

reactant: CN(C)CN=C=N.CS
product: C/C(=N/CN(C)C)NS
barrier: 87.9 ± 2.1 kcal/mol
reaction energy: -5.3 ± 0.6 kcal/mol

---

reactant: C=COC.N=C=NCBr
product: COC(C)N(C#N)CBr
barrier: 22.8 ± 0.7 kcal/mol
reaction energy: -27.0 ± 0.6 kcal/mol

reactant: C=COC.N=C=NCBr
product: Br.C=COC.C=NC#N
barrier: 31.3 ± 0.6 kcal/mol
reaction energy: +15.9 ± 0.7 kcal/mol

reactant: C=COC.N=C=NCBr
product: COC(Br)CCN=C=N
barrier: 46.7 ± 0.7 kcal/mol
reaction energy: -27.0 ± 0.6 kcal/mol

---

reactant: C=CO.CN=C=N
product: CNC(=N)CC=O
barrier: 19.7 ± 0.5 kcal/mol
reaction energy: -32.0 ± 0.5 kcal/mol

reactant: C=CO.CN=C=N
product: CC(O)N(C)C#N
barrier: 27.5 ± 0.5 kcal/mol
reaction energy: -28.2 ± 0.5 kcal/mol

---

reactant: CC(=O)OCN=C=N.O=CO
product: CC(=O)OC/N=C(/N)OC=O
barrier: 12.0 ± 0.8 kcal/mol
reaction energy: -13.6 ± 0.8 kcal/mol

reactant: CC(=O)OCN=C=N.O=CO
product: CC(=O)OCNC(=N)OC=O
barrier: 12.5 ± 0.8 kcal/mol
reaction energy: -18.6 ± 0.8 kcal/mol

reactant: CC(=O)OCN=C=N.O=CO
product: CC(O)(OC=O)OCN=C=N
barrier: 15.9 ± 0.8 kcal/mol
reaction energy: +3.8 ± 0.8 kcal/mol

reactant: CC(=O)OCN=C=N.O=CO
product: C=C(OCN=C=N)OC(O)O
barrier: 47.7 ± 0.8 kcal/mol
reaction energy: +30.5 ± 0.8 kcal/mol

---

reactant: CS.O=C1C=C(CCl)C(=O)N1
product: CSC1C(O)=[NH+]C([O-])=C1CCl
barrier: 32.6 ± 0.8 kcal/mol
reaction energy: +18.9 ± 0.8 kcal/mol

reactant: CS.O=C1C=C(CCl)C(=O)N1
product: CSC1(O)C=C(CCl)C(=O)N1
barrier: 34.2 ± 0.8 kcal/mol
reaction energy: -1.2 ± 0.8 kcal/mol

reactant: CS.O=C1C=C(CCl)C(=O)N1
product: CS[C@H]1C(=O)NC(=O)[C@@H]1CCl
barrier: 42.1 ± 0.8 kcal/mol
reaction energy: -21.2 ± 0.8 kcal/mol

reactant: CS.O=C1C=C(CCl)C(=O)N1
product: CS.O=C1N=C(O)C=C1CCl
barrier: 45.2 ± 0.8 kcal/mol
reaction energy: +19.2 ± 0.8 kcal/mol

reactant: CS.O=C1C=C(CCl)C(=O)N1
product: CSC1(CCl)CC(=O)NC1=O
barrier: 46.1 ± 0.8 kcal/mol
reaction energy: -23.6 ± 0.8 kcal/mol